[1,5] hydrogen shift: 6 computed examples (gas phase, electronic energies; closed-shell steps only; machine-learned potential, ±0.03 eV)

barrier, reaction energy in eV
CC1=NC1C#CC(O)=C(F)F → CC1=NC1=C=C=C(O)C(F)F: 2.97, 0.36
C=C=NC1CC=CC=N1 → C=C=NC1C=CC=CN1: 2.18, -0.14
C#CC(=C)N/C(O)=C/Cl → C#C/C(C)=[NH+]/C([O-])=C/Cl: 1.27, 0.58
CC1=C(N)N=CC1C → C=C1C(N)=NCC1C: 3.15, -0.15
CC1C(S)=NN=C1CCO → C[C@H]1C(=S)N=N[C@H]1CCO: 3.51, 0.54
C/C=C(/Cl)C#CO → C=CC(Cl)=C=CO: 1.83, -0.29